Ring closure (ring of 4): 10 computed examples (gas phase, electronic energies; closed-shell steps only; ±0.6 kcal/mol)

(reaction energy; kcal/mol)
- CSC(=S)/C(C)=C/F → CSC1=C(C)C(F)S1: +9.8
- C=CC(=S)C=C → C=CC1=CCS1: +1.2
- CC/C(N=O)=C(\Cl)ON → CCC1=NOC1(Cl)ON: -8.1
- CN/C=C/C=C1/NN1C → CN[C@H]1C=C[C@]12NN2C: +7.3
- C=NC(=C)CO → OCC1=NCC1: +0.4
- C#CCC(=O)/C=C(\C)[O-] → [CH-]=C1CC(=O)C1C(C)=O: +41.2
- C=C(C)C(=C)C(N)C=O → CC1=C(C(N)C=O)CC1: +6.2
- CCC(S)=C=CSN → CC/C(S)=C1\[CH-]S[NH2+]1: +45.3
- O=[N+]([O-])c1ccccc1 → [O-][N+]1=C2C=CC=CC2O1: +56.6
- O=C1C(Br)=C(Cl)SCC1Cl → Cl[C@H]1CS[C@@]2(Cl)OC1=C2Br: +60.4